Lowest calculated barriers found (gas phase, electronic energies; products apart)

CON(S)PC
* CO.CPN=S, energy change -21 ± 9 kJ/mol, barrier 158 ± 2 kJ/mol
* C/P=N/S.CO, energy change -82 ± 2 kJ/mol, barrier 169 ± 9 kJ/mol
* C/P=N\S.CO, energy change -82 ± 2 kJ/mol, barrier 174 ± 9 kJ/mol
* CO/N=P\C.S, energy change +18 ± 2 kJ/mol, barrier 218 ± 9 kJ/mol

CC(O)(O)CO
* CC(=O)CO.O, energy change +41 ± 1 kJ/mol, barrier 195 ± 1 kJ/mol
* CC1(O)CO1.O, energy change +125 ± 1 kJ/mol, barrier 259 ± 1 kJ/mol
* C/C(O)=C/O.O, energy change +82 ± 1 kJ/mol, barrier 283 ± 1 kJ/mol
* C=C(O)CO.O, energy change +95 ± 1 kJ/mol, barrier 306 ± 1 kJ/mol
* C/C(O)=C\O.O, energy change +102 ± 1 kJ/mol, barrier 327 ± 1 kJ/mol
* C.O=C(O)CO, energy change 0 ± 1 kJ/mol, barrier 343 ± 1 kJ/mol
* CC(O)(O)C=O.[H][H], energy change +124 ± 1 kJ/mol, barrier 403 ± 1 kJ/mol